Calculated reaction energies (gas phase, electronic energies; reactants and products apart; ±3 kJ/mol)

{
 "reactant": "CC#C/C=C\\N(C)C.Cl",
 "reactions_kj_mol": [
  {
   "product": "CC=C=CC(Cl)N(C)C",
   "reaction_energy": -60,
   "type": "addition"
  },
  {
   "product": "CC#CC(Cl)CN(C)C",
   "reaction_energy": -34,
   "type": "addition"
  },
  {
   "product": "C/C=C(Cl)/C=C\\N(C)C",
   "reaction_energy": -105,
   "type": "addition"
  }
 ]
}

* * *

{
 "reactant": "CC(=O)O/C=C\\N(C)C.CS",
 "reactions_kj_mol": [
  {
   "product": "CSC(C)(O)O/C=C\\N(C)C",
   "reaction_energy": 11,
   "type": "addition"
  },
  {
   "product": "CSC(CN(C)C)OC(C)=O",
   "reaction_energy": -90,
   "type": "addition"
  },
  {
   "product": "CC(=O)OC([CH-][NH+](C)C)CS",
   "reaction_energy": 115,
   "type": "addition"
  },
  {
   "product": "C.CSC(=O)O/C=C\\N(C)C",
   "reaction_energy": -18
  }
 ]
}

* * *

{
 "reactant": "CN(C)/C=C/CCl.O=P(O)(O)O",
 "reactions_kj_mol": [
  {
   "product": "CN(C)CC(CCl)OP(=O)(O)O",
   "reaction_energy": -68,
   "type": "addition"
  },
  {
   "product": "CN(C)/C=C/C(Cl)P(O)(O)(O)O",
   "reaction_energy": 89,
   "type": "addition"
  },
  {
   "product": "CN(C)C(/C=C/Cl)O[PH](O)(O)O",
   "reaction_energy": 156,
   "type": "addition"
  }
 ]
}